Easiest reactions found, calculated (electronic energies, gas phase; products apart; closed-shell steps only; from a machine-learned potential)

# C=C1O[C@](O)(S)[C@H]1O
1. CC(=O)C(O)C(O)=S; barrier 25.3 ± 0.6 kcal/mol; ΔE -31.6 ± 0.6 kcal/mol
2. C=C(O)C(O)C(=O)S; barrier 32.0 ± 0.6 kcal/mol; ΔE -22.2 ± 0.6 kcal/mol
3. CC(=O)C(O)C(=O)S; barrier 32.5 ± 0.6 kcal/mol; ΔE -34.9 ± 0.6 kcal/mol
4. C=C(O)C(O)C(O)=S; barrier 34.6 ± 0.6 kcal/mol; ΔE -17.9 ± 0.6 kcal/mol
5. C=C1OC(=S)C1O.O; barrier 43.5 ± 0.6 kcal/mol; ΔE 10.5 ± 0.6 kcal/mol
6. C=C1OC(=O)C1O.S; barrier 44.5 ± 0.6 kcal/mol; ΔE 2.5 ± 0.6 kcal/mol


# C=C(N)C1=C(N)C1
1. C/C(N)=C1/CC1=N; barrier 30.2 ± 0.5 kcal/mol; ΔE -6.2 ± 0.5 kcal/mol
2. C=C(N)C(=C)[C]N; barrier 35.0 ± 0.5 kcal/mol; ΔE 3.4 ± 0.5 kcal/mol
3. C/C(N)=C1C=C\1N; barrier 56.1 ± 0.5 kcal/mol; ΔE 10.5 ± 0.5 kcal/mol
4. C=C(N)C(=C)C=N; barrier 70.3 ± 0.5 kcal/mol; ΔE -28.1 ± 0.5 kcal/mol
5. C=C(N)C(C)=C=N; barrier 74.7 ± 0.5 kcal/mol; ΔE -24.7 ± 0.5 kcal/mol


# C=C[C@H](C)C[C@H]1CCS1
1. C=CC(C)/C=C/CCS; barrier 56.2 ± 2.1 kcal/mol; ΔE 1.9 ± 0.6 kcal/mol
2. C=CCC(C)C=C.C=S; barrier 56.7 ± 2.1 kcal/mol; ΔE 30.6 ± 0.6 kcal/mol
3. C=C.C=CC(C)CC=S; barrier 62.5 ± 2.1 kcal/mol; ΔE 27.1 ± 0.6 kcal/mol


# CCCC(CCS)CSN=S
1. C=C(CCC)CCS.S=NS; barrier 46.3 ± 2.2 kcal/mol; ΔE 26.9 ± 2.1 kcal/mol
2. C=CC(CCC)CSN=S.S; barrier 72.4 ± 0.8 kcal/mol; ΔE 21.4 ± 0.8 kcal/mol
3. C=S.CCCC(C)CSN=S; barrier 90.4 ± 0.8 kcal/mol; ΔE 27.9 ± 0.8 kcal/mol